Lowest calculated barriers found (gas phase, no zero-point energy; reactants and products apart; closed-shell steps only)

{"reactant": "CC[C@@]12C[C@]1(P)CO2", "reactions_kj_mol": [{"product": "C=C(P)CC(=O)CC", "barrier": 131, "reaction_energy": -132, "error": 2}, {"product": "CCC1=CC(P)CO1", "barrier": 195, "reaction_energy": -125, "error": 9}, {"product": "CCC1(C)OCC1=P", "barrier": 290, "reaction_energy": -48, "error": 9}, {"product": "C/C=C1\\CC1(P)CO", "barrier": 311, "reaction_energy": -5, "error": 2}]}

{"reactant": "C[C@@H]1CO[C@H]2C(=O)CC[C@@]12C", "reactions_kj_mol": [{"product": "C[C@@H]1CO[C@H]2C(O)=CC[C@@]12C", "barrier": 309, "reaction_energy": 26, "error": 2, "type": "[1,3] hydrogen shift"}, {"product": "C[C@H](C=O)[C@]1(C)CCC(=O)C1", "barrier": 330, "reaction_energy": -8, "error": 9}, {"product": "C=C1CCC(=O)COCC1C", "barrier": 410, "reaction_energy": 71, "error": 2}, {"product": "C=C[C@]1(C)CCC(=O)[C@@H]1OC", "barrier": 475, "reaction_energy": 81, "error": 2}]}

{"reactant": "NSC1=C(F)CC1", "reactions_kj_mol": [{"product": "C=C(F)C(=C)SN", "barrier": 143, "reaction_energy": -33, "error": 2, "type": "ring opening"}, {"product": "FC1=CCC1=S.N", "barrier": 261, "reaction_energy": 30, "error": 2, "type": "loss of ammonia"}, {"product": "N=[S+][C-]1CCC1F", "barrier": 337, "reaction_energy": 74, "error": 9, "type": "[1,4] hydrogen shift"}, {"product": "NC1=C(F)CCS1", "barrier": 402, "reaction_energy": -122, "error": 2}, {"product": "NSC1=C(CF)C1", "barrier": 427, "reaction_energy": 109, "error": 2}]}

{"reactant": "CN/N=C\\CS.N/N=C1/CCO1", "reactions_kj_mol": [{"product": "CN/N=C\\CS/C(CCO)=N\\N", "barrier": 158, "reaction_energy": -122, "error": 4}]}

{"reactant": "C=C=C(SC)C(=O)CC", "reactions_kj_mol": [{"product": "C=S.CC#CC(=O)CC", "barrier": 198, "reaction_energy": 114, "error": 3}, {"product": "C=C=C=C(O)CC.C=S", "barrier": 245, "reaction_energy": 193, "error": 3}, {"product": "CC#CSC.CC=C=O", "barrier": 298, "reaction_energy": 124, "error": 3}]}

{"reactant": "CS/C=C(/C)C(N)(O)O", "reactions_kj_mol": [{"product": "CS/C=C(/C)C(N)=O.O", "barrier": 139, "reaction_energy": -31, "error": 3, "type": "loss of water"}, {"product": "CS/C=C(/C)C(=O)O.N", "barrier": 144, "reaction_energy": -31, "error": 3, "type": "loss of ammonia"}, {"product": "C/C=C/SC.NC(=O)O", "barrier": 297, "reaction_energy": -48, "error": 3}, {"product": "CSC[C@@]1(C)O[C@]1(N)O", "barrier": 304, "reaction_energy": 43, "error": 3}]}